Lowest calculated barriers found (gas phase, electronic energies; products apart; closed-shell steps only; from a machine-learned potential, ±2 kJ/mol)

reaction, barrier, reaction energy (kJ/mol)
C#CCOC(=O)OCN(C)C>>C=C=COC(=O)OCN(C)C,198,14
C#CCOC(=O)OCN(C)C>>CN(C)COC(=O)/C=C\C=O,343,-80
C#CCOC(=O)OCN(C)C>>CN(C)COC1=CC(=O)OC1,422,-113
C#CCOC(=O)OCN(C)C>>C#CC=O.CN(C)CO[C]O,434,277
COC(=O)OCF>>C=O.COC(=O)F,276,83
COC(=O)OCF>>COCF.O=C=O,302,-18
COC(=O)OCF>>C=O.CF.O=C=O,378,56
COC(=O)OCF>>OC1(OCF)CO1,382,145
COC(=O)OCF>>F.O=C1OCCO1,399,0
COC(=O)OCF>>CO[C]O.O=CF,426,226
COC(=O)OCF>>C=O.O[C]OCF,461,295